Computed reactions, easiest found (electronic energies, gas phase; products apart; closed-shell steps only; machine-learned potential)

Reactant: CCN(N)C(C)(N)CC
Product: C=C(N)CC.CCNN
Barrier: 66.1 ± 0.6 kcal/mol
Reaction energy: 18.2 ± 0.6 kcal/mol

Reactant: CCN(N)C(C)(N)CC
Product: CC.CCN(N)C(C)=N
Barrier: 84.8 ± 0.6 kcal/mol
Reaction energy: 5.3 ± 0.6 kcal/mol

Reactant: CCN(N)C(C)(N)CC
Product: C=C(N)N(N)CC.CC
Barrier: 112.9 ± 0.6 kcal/mol
Reaction energy: 17.1 ± 0.6 kcal/mol

Reactant: N#C[C@H](Br)[C@H]1CO1
Product: N#C/C(Br)=C/CO
Barrier: 59.2 ± 0.5 kcal/mol
Reaction energy: -11.9 ± 0.5 kcal/mol

Reactant: N#C[C@H](Br)[C@H]1CO1
Product: CC(=O)C(Br)C#N
Barrier: 62.1 ± 2.1 kcal/mol
Reaction energy: -26.9 ± 0.5 kcal/mol

Reactant: N#C[C@H](Br)[C@H]1CO1
Product: O=CCN=C=CBr
Barrier: 64.3 ± 0.5 kcal/mol
Reaction energy: 10.2 ± 0.5 kcal/mol

Reactant: N#C[C@H](Br)[C@H]1CO1
Product: Br[C@@]1([C@H]2CO2)C=N1
Barrier: 82.3 ± 0.5 kcal/mol
Reaction energy: 36.4 ± 0.5 kcal/mol

Reactant: C=CC(C)C(=O)NC
Product: C/C=C/C.CN=C=O
Barrier: 57.1 ± 0.6 kcal/mol
Reaction energy: 16.8 ± 0.6 kcal/mol

Reactant: C=CC(C)C(=O)NC
Product: C/C=C\C.CN=C=O
Barrier: 58.7 ± 0.6 kcal/mol
Reaction energy: 17.9 ± 0.6 kcal/mol

Reactant: C=CC(C)C(=O)NC
Product: C#C.C/C=C(\O)NC
Barrier: 84.2 ± 0.6 kcal/mol
Reaction energy: 63.8 ± 0.6 kcal/mol

Reactant: C=CC(C)C(=O)NC
Product: C=CCC.CN=C=O
Barrier: 85.9 ± 0.6 kcal/mol
Reaction energy: 19.3 ± 0.6 kcal/mol

Reactant: O=C1CC1CF
Product: C=CCF.[C-]#[O+]
Barrier: 34.3 ± 0.4 kcal/mol
Reaction energy: -17.5 ± 0.4 kcal/mol

Reactant: O=C1CC1CF
Product: FC/C=C1/CO1
Barrier: 42.1 ± 2.1 kcal/mol
Reaction energy: 10.2 ± 0.4 kcal/mol

Reactant: O=C1CC1CF
Product: C=C(O)/C=C/F
Barrier: 45.3 ± 0.4 kcal/mol
Reaction energy: -16.8 ± 0.4 kcal/mol

Reactant: O=C1CC1CF
Product: CC(=O)/C=C/F
Barrier: 49.4 ± 2.0 kcal/mol
Reaction energy: -26.9 ± 0.4 kcal/mol

Reactant: O=C1CC1CF
Product: C=CC=C=O.F
Barrier: 54.7 ± 0.4 kcal/mol
Reaction energy: -10.7 ± 0.4 kcal/mol

Reactant: O=C1CC1CF
Product: C=C1CC1=O.F
Barrier: 68.1 ± 0.4 kcal/mol
Reaction energy: 21.1 ± 0.4 kcal/mol

Reactant: C=C(N)[BH2-]/[NH+]=C/CN=N
Product: CC(=[NH2+])[BH2-]/N=C/CN=N
Barrier: 25.9 ± 0.6 kcal/mol
Reaction energy: -4.4 ± 0.6 kcal/mol

Reactant: C=C(N)[BH2-]/[NH+]=C/CN=N
Product: C=C(N)BNCCN=N
Barrier: 27.8 ± 0.6 kcal/mol
Reaction energy: -32.6 ± 0.6 kcal/mol

Reactant: CCCC(C)(O)N(C)N
Product: C=NC(C)(O)CCC.N
Barrier: 71.2 ± 2.1 kcal/mol
Reaction energy: -9.2 ± 0.6 kcal/mol

Reactant: CCCC(C)(O)N(C)N
Product: C.CCCC(=O)N(C)N
Barrier: 75.1 ± 0.6 kcal/mol
Reaction energy: -4.5 ± 0.6 kcal/mol